Calculated start, saddle point and product (electronic energies, gas phase; from a machine-learned potential, ±1.5 kcal/mol)

CC(C)=C=CC(=O)C1(C)CS1 → CC(C)=C=CC(=O)/C(C)=C\S

23
reactant, positions in Å
C 1.93 -0.73 2.90
C 1.98 -0.69 1.40
C 3.09 -1.47 0.73
C 1.10 -0.02 0.71
C 0.18 0.61 0.02
C -1.08 -0.08 -0.38
O -1.34 -1.22 -0.08
C -2.05 0.76 -1.18
C -1.54 1.37 -2.46
C -3.47 0.36 -1.08
S -3.05 1.82 -0.08
H 1.10 -0.15 3.29
H 2.86 -0.34 3.32
H 1.82 -1.76 3.24
H 3.04 -1.38 -0.35
H 4.06 -1.10 1.07
H 3.02 -2.52 1.00
H 0.30 1.65 -0.25
H -2.32 1.97 -2.92
H -0.68 2.01 -2.28
H -1.24 0.58 -3.15
H -4.10 0.56 -1.93
H -3.69 -0.53 -0.51

23
transition state, 55.8 kcal/mol above the reactant
C 2.17 -0.46 2.80
C 2.05 -0.68 1.31
C 2.93 -1.73 0.69
C 1.20 0.00 0.60
C 0.29 0.64 -0.11
C -1.10 0.11 -0.20
O -1.48 -0.82 0.47
C -2.00 0.77 -1.17
C -1.48 1.16 -2.51
C -3.42 0.81 -0.92
S -4.25 0.89 0.64
H 1.49 0.31 3.15
H 3.20 -0.18 3.05
H 1.95 -1.39 3.32
H 2.77 -1.81 -0.38
H 3.98 -1.50 0.88
H 2.72 -2.70 1.15
H 0.53 1.57 -0.61
H -2.26 1.60 -3.13
H -0.68 1.90 -2.42
H -1.06 0.31 -3.05
H -3.99 1.22 -1.75
H -3.69 -0.29 -0.78

23
product, +0.2 kcal/mol relative to the reactant
C 2.36 -0.58 2.56
C 1.97 -0.95 1.16
C 2.51 -2.24 0.61
C 1.18 -0.19 0.45
C 0.35 0.54 -0.26
C -1.12 0.30 -0.18
O -1.57 -0.49 0.65
C -1.98 1.03 -1.14
C -1.34 1.97 -2.13
C -3.32 0.88 -1.18
S -4.39 -0.10 -0.23
H 1.92 0.36 2.87
H 3.45 -0.51 2.64
H 2.04 -1.36 3.25
H 2.17 -2.42 -0.41
H 3.60 -2.23 0.62
H 2.19 -3.08 1.23
H 0.73 1.31 -0.92
H -2.10 2.41 -2.78
H -0.82 2.79 -1.63
H -0.62 1.46 -2.76
H -3.87 1.45 -1.92
H -3.42 -0.64 0.53

Changing bonds at start, saddle and product (Å; atoms numbered as listed): C8–S11 1.82, 2.89, 2.82; C10–H23 1.08, 1.14, 2.28; S11–H23 2.48, 1.93, 1.35